Computed reactions and their energies (electronic energies, gas phase; relative to separate molecules; products apart, ions in contact; from a machine-learned potential, ±0.8 kcal/mol)

product, reaction energy (kcal/mol)

Reactions of C=C(N)C(=O)S.CC(O)(Br)C=N
CC(=O)C=N.CC(=[NH2+])C(=O)S.[Br-]	-3.9
C[C@@](O)(Br)[C@H](N)CC(=N)C(=O)S	-17.7
C[C@@](O)(Br)/C=N/[C@@](C)(N)C(=O)S	-19.4

Reactions of C/C=C(/OC)C(=S)C(=S)ON
C=C/C(OC)=C(\S)C(=S)ON	+0.4
C/C=C(/OC)C(=S)C(=O)SN	-37.3
C=O.CC=C=C(S)C(=S)ON	+23.1
C=C[C@@]1(OC)S[C@H](ON)C1=S	+12.5
C/C=C(/OC)C(=S)C=S.N=O	+37.9

Reactions of C=CCN(CC)CN=C
C=CC/N=C/C.C=NC	+12.5
C=C1CN(CC)C[NH+]1[CH2-]	+50.3
C=NCN1CCC(C)C1	-17.3

Reactions of BNCC(=C)C.OC#C/N=C\Br
BNCC(C)(C)OC#C/N=C\Br	-22.2
BNCC(C)COC#C/N=C\Br	-16.0
BNCC(=C)CN(C#CO)CBr	-11.5

Reactions of C#CC(C)[SiH3].O=C1CC=C1Cl
CC([SiH3])=C=CC1(O)CC=C1Cl	-16.5
C[C@@H]([SiH3])/C=C/[C@]1(Cl)C=CC1=O	-37.4
C[C@@H]([SiH3])C1=C[C@@H]2CC(=C2Cl)O1	+15.6
C[C@@H]([SiH3])C1=COC2=C(Cl)[C@H]1C2	+18.2
C#CC(C)[SiH2]OC1=C(Cl)CC1	-43.8
C[C@@H]([SiH3])C1=COC2=C(Cl)[C@@H]1C2	+18.4
C#C[C@@H](C)[SiH2][C@@H]1CC(O)=C1Cl	-22.0

Reactions of CC1NC=CO1.O=CC1(F)NO1
C[C@@H]1N=C[C@H]([C@@H](O)[C@]2(F)NO2)O1	-32.5
C[C@@H]1N=C[C@@H]([C@@H](O)[C@]2(F)NO2)O1	-31.3
C[C@@H]1N=C[C@H](OC[C@]2(F)NO2)O1	-26.3